Loss of ketene, calculated reaction energy and barrier (gas phase, electronic energies; products apart; closed-shell steps only; ±0.6 kcal/mol)

(reaction energy, barrier; kcal/mol)
CCC(COC(C)=O)C(=O)O>>C=C=O.CCC(CO)C(=O)O  +39  78
C=C(O)OC#CCCl>>C=C=O.O=C=CCCl  -24  26
C#CC(=N)CC=O>>C=C=C=N.C=C=O  +30  62
CC(=O)C(CCCl)C(=O)O>>C=C=O.OC(O)=CCCCl  +52  62
C=COC(C#CC)C(=O)O>>C=C=O.CC=C=CC(=O)O  -1  51
COC(=O)CC(C(C)=O)C(=O)O>>C=C=O.COC(=O)CC=C(O)O  +51  65
CC(=O)C(CBr)C(=O)O>>C=C=O.OC(O)=CCBr  +50  66
CC(=O)NC(CCF)C(=O)O>>C=C=O.NC(CCF)C(=O)O  +43  80
CC(=O)SCOC=N>>C=C=O.N=COCS  +34  71
CC(=O)C(C#CO)ON>>C=C=O.NOC=C=CO  +18  65